Isomers, calculated energies in kcal/mol (electronic energies, gas phase; best shapes found; ±0.6 kcal/mol)

C=C/N=C(\N)C#CCl  0
C=N/C=C(/N)C#CCl  7
N=C(C#CCl)C1CN1  14
NC(=C=CCl)C1C=N1  18
NC1=C=C(Cl)N2CC12  22
N[C@]1(C#CCl)[C@H]2CN21  35
N/C(=C\[C]Cl)C1C=N1  40

---

N#CC1=NCCC1=S  0
N#CC1=NC=CC1S  3
N#CC1=C(S)C2CN12  49
N=C=C1C(=S)C2CN12  63

---

C[C@H]1CC(F)=C(/C=[NH+]\[O-])[C@H]1O  0
C[C@H]1CC(F)=C(CN=O)[C@H]1O  14
CCC/C(F)=C(\C=O)CN=O  20
CC(C=O)C/C(F)=C/CN=O  23
CC(C=O)C/C(F)=C\CN=O  24
C=CC(O)/C(CN=O)=C(\C)F  34